Loss of isocyanic acid, calculated barrier (electronic energies, gas phase; closed-shell steps only; machine-learned potential)

(barrier; kcal/mol)
- CC(C)(S)OC#N → CC(C)=S.N=C=O: 22 ± 1
- CC(C)(S)OC#N → C=C(C)S.N=C=O: 29 ± 1
- CC1(C(Cl)=C=O)CSNC1=O → CC1=C(Cl)C(=O)SC1.N=C=O: 37 ± 2
- N[C@H]1CC[C@@H]1N=C=O → N=C=O.NC1C=CC1: 78 ± 1
- NC(=O)C(F)Cl → FCCl.N=C=O: 89 ± 1